Computed reactions and barriers (gas phase, electronic energies; products apart; closed-shell steps only; from a machine-learned potential)

C[C@@H](S)[C@@H:3]([C@@H:2](O)C=[CH2:1])[NH2:4] → CC(S)[CH:3]=[NH:4].O/[CH:2]=C\[CH3:1] (fragmentation): broken C2-C3, N4-H5; formed C1-H5; Ea = 52.2 ± 0.6 kcal/mol; energy change 17.8 ± 0.6 kcal/mol

C[C@H]([C@H](N)[C@@H](O)[CH:2]=[CH2:1])[SH:3] → C[C@@H]1[C@H](N)[C@@H](O)[CH2:2][CH2:1][S:3]1 (rearrangement): broken S3-H4; formed C1-S3, C2-H4; Ea = 63.0 ± 0.6 kcal/mol; energy change -19.8 ± 0.6 kcal/mol

C=C[C@H](O)[C@@H:1](N)[C@@H:2](C)[SH:3] → C=CC(O)[CH2:1]N.C[CH:2]=[S:3] (fragmentation): broken C1-C2, S3-H4; formed C1-H4; Ea = 75.1 ± 0.7 kcal/mol; energy change 23.9 ± 0.6 kcal/mol

C=C[C@H:1]([OH:2])[C@@H:3](N)[C@@H](C)S → C=C[CH:1]=[O:2].CC(S)[CH2:3]N (fragmentation): broken C1-C3, O2-H4; formed C3-H4; Ea = 93.9 ± 0.6 kcal/mol; energy change 14.6 ± 0.6 kcal/mol

C[C@@H](S)[C@@H]([C@@H](O)[CH:2]=[CH2:1])[NH2:3] → C[C@@H](S)[C@H]1[C@@H](O)[C@@H:2]([CH3:1])[NH:3]1 (rearrangement): broken N3-H4; formed C1-H4, C2-N3; Ea = 97.9 ± 0.6 kcal/mol; energy change 6.8 ± 0.6 kcal/mol

* * *

O=C(N1CC=C(S)CC1=[NH:1])[OH:2] → O=C([N+]1=C([NH2:1])CC(S)=CC1)[O-:2] ([1,5] hydrogen shift): broken O2-H3; formed N1-H3; Ea = 3.7 ± 0.8 kcal/mol; energy change 1.3 ± 0.8 kcal/mol

N=C1CC([SH:1])=[CH:2]CN1C(=O)O → N=C1CC(=[S:1])[CH2:2]CN1C(=O)O ([1,3] hydrogen shift): broken S1-H3; formed C2-H3; Ea = 68.9 ± 0.8 kcal/mol; energy change 6.4 ± 0.8 kcal/mol

N=C1C[C:1]([SH:2])=[CH:3]CN1C(=O)O → N=C1C[C@H:1]2[S:2][C@H:3]2CN1C(=O)O (rearrangement): broken S2-H4; formed C1-H4, S2-C3; Ea = 69.2 ± 2.2 kcal/mol; energy change 4.2 ± 0.8 kcal/mol

* * *

CCC(=N)[C:2](=C=[CH2:1])[CH2:3][CH3:4] → CCC(=N)[C:2]#C[CH3:1].[CH2:3]=[CH2:4] (loss of ethylene): broken C2-C3, C4-H5; formed C1-H5; Ea = 58.8 ± 0.6 kcal/mol; energy change 27.3 ± 0.6 kcal/mol

C=C=[C:1](CC)[C:2](CC)=[NH:3] → C=C=[CH:1]CC.CC[C:2]#[N:3] (fragmentation): broken C1-C2, N3-H4; formed C1-H4; Ea = 97.1 ± 0.7 kcal/mol; energy change 10.2 ± 0.6 kcal/mol

CCC(C(CC)=[NH:3])=[C:2]=[CH2:1] → CCC1=[CH:2][CH2:1][N:3]=C1CC (rearrangement): broken N3-H4; formed C1-N3, C2-H4; Ea = 100.4 ± 0.6 kcal/mol; energy change -29.6 ± 0.6 kcal/mol

C=C=C(CC)[C:1](=[NH:2])[CH2:3]C → C=C=C(CC)[C:1]#[N:2].C[CH3:3] (loss of ethane): broken C1-C3, N2-H4; formed C3-H4; Ea = 102.1 ± 0.6 kcal/mol; energy change 9.8 ± 0.6 kcal/mol

* * *

COC1=C([SiH2][SiH3])[CH2:1][N:2]1CO → CO/C(C([SiH2][SiH3])=[CH2:1])=[N:2]\CO (ring opening): broken C1-N2; Ea = 30.5 ± 0.7 kcal/mol; energy change -12.7 ± 0.7 kcal/mol

COC1=[C:1]([SiH2][SiH3])C[N:2]1[CH2:3][OH:4] → COC1=[N:2]C[CH:1]1[SiH2][SiH3].[CH2:3]=[O:4] (loss of formaldehyde): broken N2-C3, O4-H5; formed C1-H5; Ea = 38.0 ± 0.7 kcal/mol; energy change 9.4 ± 0.7 kcal/mol

COC1=C([SiH2][SiH3])C[N:1]1[CH2:2][OH:3] → COC1=C([SiH2][SiH3])C[NH:1]1.[CH2:2]=[O:3] (loss of formaldehyde): broken N1-C2, O3-H4; formed N1-H4; Ea = 47.0 ± 0.7 kcal/mol; energy change 20.3 ± 0.7 kcal/mol

OCN1CC([SiH2:3][SiH3])=C1[O:2][CH3:1] → OCN1C/C(=[SiH:3]/[SiH3])C1=[O:2].[CH4:1] (loss of methane): broken C1-O2, Si3-H4; formed C1-H4; Ea = 74.0 ± 0.7 kcal/mol; energy change -1.8 ± 0.7 kcal/mol

* * *

CN[C@@](C)(C[OH:1])[C@@H](F)[CH:2]=[NH:3] → CN[C@@]1(C)C[O:1][C@H:2]([NH2:3])[C@@H]1F (rearrangement): broken O1-H4; formed O1-C2, N3-H4; Ea = 47.2 ± 0.7 kcal/mol; energy change -11.9 ± 0.7 kcal/mol

C[NH:1][C@@:2](C)(CO)[C@@H:3](F)C=[NH:4] → C/[N:1]=[C:2](\C)CO.F/[CH:3]=C/[NH2:4] (fragmentation): broken N1-H5, C2-C3; formed N4-H5; Ea = 48.6 ± 0.7 kcal/mol; energy change 18.3 ± 0.7 kcal/mol

CN[C@@](C)(C[OH:1])[C@@H](F)[CH:2]=[NH:3] → CN[C@@]1(C)C[O:1][C@@H:2]([NH2:3])[C@@H]1F (rearrangement): broken O1-H4; formed O1-C2, N3-H4; Ea = 48.9 ± 0.7 kcal/mol; energy change -10.4 ± 0.7 kcal/mol

C[NH:1][C@@:2](C)(CO)[C@@H:3](F)C=[NH:4] → C/[N:1]=[C:2](\C)CO.F/[CH:3]=C\[NH2:4] (fragmentation): broken N1-H5, C2-C3; formed N4-H5; Ea = 49.3 ± 0.7 kcal/mol; energy change 14.8 ± 0.7 kcal/mol

C[NH:1][C@@:2](CO)([C@@H](F)C=N)[CH3:3] → C[NH2:1].N=CC(F)[C:2](CO)=[CH2:3] (loss of methylamine): broken N1-C2, C3-H4; formed N1-H4; Ea = 74.6 ± 0.7 kcal/mol; energy change 20.8 ± 0.7 kcal/mol

CN[C@:1](C)([C@@H](F)C=N)[CH2:2][OH:3] → CN[C@H:1](C)[C@@H](F)C=N.[CH2:2]=[O:3] (loss of formaldehyde): broken C1-C2, O3-H4; formed C1-H4; Ea = 93.2 ± 0.7 kcal/mol; energy change 19.1 ± 0.7 kcal/mol

* * *

CC(O)/C(C=[O:1])=C(\O)[NH:2]N → CC(O)C(=C/[OH:1])/C(O)=[N:2]/N ([1,5] hydrogen shift): broken N2-H3; formed O1-H3; Ea = 3.6 ± 0.7 kcal/mol; energy change -3.0 ± 0.7 kcal/mol

C[CH:1](/C(C=O)=C(/NN)[OH:3])[OH:2] → C/[CH:1]=C(/C=O)C(NN)=[O:3].[OH2:2] (loss of water): broken C1-O2, O3-H4; formed O2-H4; Ea = 18.6 ± 0.7 kcal/mol; energy change -0.8 ± 0.7 kcal/mol

CC(O)/C(=C(\O)N[NH2:3])[CH:1]=[O:2] → C[C@H](O)C1=C(O)N[NH:3][C@@H:1]1[OH:2] (rearrangement): broken N3-H4; formed C1-N3, O2-H4; Ea = 53.4 ± 0.7 kcal/mol; energy change 5.6 ± 0.7 kcal/mol

CC(O)/[C:1](C=O)=C(/NN)[OH:2] → C[C@H](O)[C@H:1](C=O)C(NN)=[O:2] ([1,3] hydrogen shift): broken O2-H3; formed C1-H3; Ea = 53.8 ± 0.7 kcal/mol; energy change -11.0 ± 0.7 kcal/mol

NN/C(=C(\C=O)[CH:2](O)[CH3:1])[OH:3] → NNC(/C(C=O)=[CH:2]\O)=[O:3].[CH4:1] (loss of methane): broken C1-C2, O3-H4; formed C1-H4; Ea = 57.1 ± 0.7 kcal/mol; energy change -9.6 ± 0.7 kcal/mol